Calculated reactions (electronic energies, gas phase; relative to separate molecules; closed-shell steps only; machine-learned potential)

reactant: C[C@H](O[C@](C)(S)NS)C(N)=O
product: CC(=S)NS.CC(O)C(N)=O
barrier: 35.9 ± 0.8 kcal/mol

reactant: C[C@H](O[C@](C)(S)NS)C(N)=O
product: C[C@H](O[C@](C)([S-])[NH2+]S)C(N)=O
barrier: 37.4 ± 0.8 kcal/mol

reactant: C[C@H](O[C@](C)(S)NS)C(N)=O
product: C/C(S)=N\S.CC(O)C(N)=O
barrier: 53.6 ± 0.8 kcal/mol

---

reactant: CN(O)C1C=NCCN1
product: C1=CNCC=N1.CNO
barrier: 48.6 ± 0.6 kcal/mol

reactant: CN(O)C1C=NCCN1
product: C=NC1C=NCCN1.O
barrier: 59.0 ± 0.6 kcal/mol

reactant: CN(O)C1C=NCCN1
product: C=NCC(N=C)N(C)O
barrier: 76.0 ± 0.6 kcal/mol

---

reactant: O=C(Cl)C1=C[C@]2(F)C[C@H]12
product: O=C(Cl)C1=CCC(F)=C1
barrier: 22.7 ± 2.1 kcal/mol

reactant: O=C(Cl)C1=C[C@]2(F)C[C@H]12
product: O=C(Cl)[C@@]12C=C(F)[C@@H]1C2
barrier: 27.8 ± 0.6 kcal/mol

reactant: O=C(Cl)C1=C[C@]2(F)C[C@H]12
product: FC1=CC2=C(Cl)OC2C1
barrier: 37.6 ± 0.7 kcal/mol

reactant: O=C(Cl)C1=C[C@]2(F)C[C@H]12
product: F[C@@]12C[C@@H]1C1=C(Cl)O[C@@H]12
barrier: 59.6 ± 0.6 kcal/mol

reactant: O=C(Cl)C1=C[C@]2(F)C[C@H]12
product: C=C1C=C(C(=O)Cl)C1F
barrier: 60.4 ± 2.1 kcal/mol

---

reactant: N#CCSC=O
product: C=C=N.O=C=S
barrier: 57.0 ± 0.4 kcal/mol

reactant: N#CCSC=O
product: O=C/N=C1/CS1
barrier: 57.5 ± 0.5 kcal/mol

reactant: N#CCSC=O
product: N#CCOC=S
barrier: 58.4 ± 0.5 kcal/mol

reactant: N#CCSC=O
product: N#CCS.[C-]#[O+]
barrier: 59.7 ± 0.4 kcal/mol

reactant: N#CCSC=O
product: N#CC=S.[C-]#[O+].[H][H]
barrier: 67.5 ± 0.5 kcal/mol

reactant: N#CCSC=O
product: O=C1N[C]CS1
barrier: 69.5 ± 0.6 kcal/mol

reactant: N#CCSC=O
product: S=COC1=NC1
barrier: 73.4 ± 0.5 kcal/mol

reactant: N#CCSC=O
product: C=O.N#CC=S
barrier: 123.2 ± 0.4 kcal/mol

---

reactant: C=C(O)N(C)C.CC#C[SiH2]C
product: C[SiH2]/C=C(\C)CC(=O)N(C)C
barrier: 18.5 ± 0.8 kcal/mol

reactant: C=C(O)N(C)C.CC#C[SiH2]C
product: C/C=C(/CC(=O)N(C)C)[SiH2]C
barrier: 23.7 ± 0.8 kcal/mol

reactant: C=C(O)N(C)C.CC#C[SiH2]C
product: C=C=C([SiH2]C)C(C)(O)N(C)C
barrier: 36.4 ± 0.8 kcal/mol

reactant: C=C(O)N(C)C.CC#C[SiH2]C
product: C=C(O/C(C)=C/[SiH2]C)N(C)C
barrier: 51.1 ± 0.8 kcal/mol

---

reactant: C#CC1([SiH3])CC1
product: [SiH3]C=C=C1CC1
barrier: 58.0 ± 0.5 kcal/mol

reactant: C#CC1([SiH3])CC1
product: C#C/C([SiH3])=C/C
barrier: 60.3 ± 2.1 kcal/mol

reactant: C#CC1([SiH3])CC1
product: C#CC([SiH3])C=C
barrier: 60.6 ± 0.5 kcal/mol

reactant: C#CC1([SiH3])CC1
product: C#CC(=[SiH2])CC
barrier: 62.3 ± 2.0 kcal/mol

reactant: C#CC1([SiH3])CC1
product: [SiH3]C1=C=CCC1
barrier: 69.4 ± 2.0 kcal/mol

reactant: C#CC1([SiH3])CC1
product: C=C1[C@H]2C[C@@]12[SiH3]
barrier: 90.0 ± 2.0 kcal/mol

---

reactant: CCC/C(=N/O)C(F)F
product: CCC/C(=C\F)N=O.F
barrier: 47.9 ± 0.6 kcal/mol

reactant: CCC/C(=N/O)C(F)F
product: CCC/C(=[NH+]/[O-])C(F)F
barrier: 56.2 ± 0.6 kcal/mol

reactant: CCC/C(=N/O)C(F)F
product: CCCN(O)[C]C(F)F
barrier: 95.1 ± 0.7 kcal/mol

---

reactant: O=C(SS)C1=CCN1
product: C=CC(=N)C(=O)SS
barrier: 28.9 ± 0.6 kcal/mol

reactant: O=C(SS)C1=CCN1
product: O/C(SS)=C1/C=CN1
barrier: 73.9 ± 0.6 kcal/mol